Computed reactions, easiest found (gas phase, no zero-point energy; products apart; from a machine-learned potential)

# O/C=C(/Br)N1CC1S

| product | reaction energy (kcal/mol) | barrier (kcal/mol) | kind |
|---|---|---|---|
| OC/C(Br)=N\CC=S | -9.8 ± 0.6 | 30.5 ± 0.6 |  |
| O/C=C(/Br)NCC=S | -10.4 ± 0.6 | 37.5 ± 0.6 |  |
| CC(S)/N=C(\Br)C=O | -26.5 ± 0.6 | 55.1 ± 0.6 |  |

# BOCN1O[C@@H](CC=C)[C@H]1N

| product | reaction energy (kcal/mol) | barrier (kcal/mol) | kind |
|---|---|---|---|
| BOC/N=C/N.C=CCC=O | -32.5 ± 0.8 | 41.9 ± 2.1 | retro-[2+2] cycloaddition |
| BOC/N=C\N.C=CCC=O | -31.5 ± 0.8 | 45.0 ± 2.1 | retro-[2+2] cycloaddition |
| BOCN(O)C(N)/C=C/C=C | -3.2 ± 0.8 | 63.6 ± 0.8 |  |
| BOCN1O[C@H]2C[C@@H](C)N[C@H]21 | -10.8 ± 0.8 | 74.3 ± 0.8 |  |